Calculated reaction path (gas phase, no zero-point energy; from a machine-learned potential, ±2 kJ/mol)

O=COCCC(=O)O → C=CC(=O)O.O=CO (loss of formic acid)

Start (Å)
C -0.96 -0.38 -0.47
O -0.46 0.57 -1.43
C -0.89 1.82 -1.27
O -1.63 2.21 -0.40
C -0.14 -0.34 0.80
C 1.25 -0.86 0.58
O 1.61 -1.56 -0.33
O 2.09 -0.48 1.57
H -0.86 -1.35 -0.96
H -2.00 -0.16 -0.26
H -0.47 2.45 -2.06
H -0.61 -0.97 1.55
H -0.10 0.67 1.21
H 2.94 -0.88 1.38

Saddle point (Å), 192 kJ/mol above the start
C -0.89 -0.82 -0.44
O -1.21 0.43 -1.63
C -0.84 1.60 -1.39
O -0.34 2.02 -0.30
C -0.23 -0.36 0.73
C 1.20 -0.63 0.80
O 1.91 -0.90 -0.15
O 1.70 -0.51 2.05
H -0.31 -1.41 -1.13
H -1.93 -1.11 -0.36
H -0.95 2.33 -2.20
H -0.78 -0.32 1.66
H -0.23 1.07 0.32
H 2.64 -0.67 1.97

Product (Å), 23 kJ/mol from the start
C -1.56 -0.86 0.40
O -0.71 0.54 -2.51
C 0.25 1.23 -2.72
O 1.24 1.45 -1.87
C -0.82 -0.87 1.51
C 0.54 -0.29 1.52
O 1.11 0.24 0.60
O 1.12 -0.42 2.72
H -1.20 -0.42 -0.52
H -2.55 -1.28 0.41
H 0.42 1.77 -3.66
H -1.16 -1.30 2.44
H 1.07 0.96 -1.04
H 2.00 -0.02 2.65

Bond lengths, start to saddle to product (Å; atoms in order): C1–O2 1.44, 1.76, 3.34; C5–H13 1.09, 1.49, 3.67; O4–H13 2.70, 1.13, 0.98


CC(=O)OC(C=O)CN → CC(=O)O[C@H]1CN[C@H]1O

Start (Å)
C 2.43 -0.07 1.94
C 1.14 -0.55 1.35
O 0.65 -1.65 1.51
O 0.57 0.39 0.57
C -0.65 -0.03 -0.04
C -1.12 1.13 -0.90
C -0.43 -1.27 -0.90
O 0.46 -1.32 -1.72
N -2.32 0.73 -1.62
H 2.33 0.95 2.29
H 2.72 -0.73 2.75
H 3.19 -0.09 1.17
H -1.39 -0.26 0.73
H -1.35 1.97 -0.25
H -0.29 1.42 -1.55
H -1.14 -2.10 -0.77
H -2.09 0.31 -2.51
H -2.89 1.54 -1.83

Saddle point (Å), 205 kJ/mol above the start
C 2.71 -0.31 1.24
C 1.24 -0.57 1.15
O 0.68 -1.58 1.48
O 0.58 0.50 0.64
C -0.78 0.24 0.39
C -1.43 1.35 -0.43
C -1.03 -0.77 -0.78
O -0.04 -0.94 -1.67
N -1.76 0.40 -1.53
H 2.90 0.63 1.76
H 3.20 -1.13 1.75
H 3.11 -0.21 0.23
H -1.30 -0.02 1.31
H -2.32 1.78 0.03
H -0.76 2.14 -0.75
H -1.66 -1.63 -0.53
H -0.79 0.08 -2.19
H -2.72 0.35 -1.86

Product (Å), 41 kJ/mol from the start
C 2.77 -0.06 0.92
C 1.33 -0.45 1.05
O 0.92 -1.42 1.63
O 0.53 0.45 0.42
C -0.85 0.13 0.43
C -1.67 1.27 -0.15
C -1.26 -0.69 -0.82
O -0.28 -1.36 -1.54
N -1.71 0.56 -1.44
H 2.92 0.93 1.35
H 3.39 -0.78 1.43
H 3.05 -0.01 -0.13
H -1.13 -0.28 1.40
H -2.64 1.37 0.35
H -1.18 2.24 -0.19
H -2.04 -1.42 -0.60
H 0.28 -0.68 -1.92
H -2.60 0.53 -1.93

Bond lengths, start to saddle to product (Å; atoms in order): N9–H17 1.01, 1.22, 2.39; C7–N9 2.85, 1.57, 1.46; O8–H17 3.12, 1.37, 0.96